Easiest reactions found, calculated (gas phase, no zero-point energy; relative to separate molecules; products apart, ions in contact; closed-shell steps only; machine-learned potential)

Start: CC1=C(OF)CCC1

| product | reaction energy (kJ/mol) | barrier (kJ/mol) |
|---|---|---|
| CC1(F)CCCC1=O | -364 ± 2 | 32 ± 9 |
| C=C1CCCC1=O.F | -308 ± 2 | 87 ± 9 |

Start: C[SiH2]C(=C=O)C(C)(C)Cl

| product | reaction energy (kJ/mol) | barrier (kJ/mol) |
|---|---|---|
| C[SiH2]OC#CC(C)(C)Cl | 60 ± 3 | 218 ± 3 |
| C=C(C)Cl.C[SiH2]C#CO | 226 ± 3 | 298 ± 3 |
| C[SiH2]/C(C(C)=O)=C(/C)Cl | 11 ± 3 | 341 ± 3 |
| C[SiH2][C@H]1C(=O)C[C@]1(C)Cl | 24 ± 3 | 354 ± 3 |

Start: C[C@]1(O)N[C@@]2(O)C[C@]21N

| product | reaction energy (kJ/mol) | barrier (kJ/mol) |
|---|---|---|
| CC(=O)[C@]1(N)C[C@@]1(N)O | -100 ± 3 | 187 ± 3 |
| C[C@@](N)(O)[C@]1(N)CC1=O | -14 ± 3 | 193 ± 3 |
| C[C@]1(O)N=C(O)[C@]1(C)N | -105 ± 3 | 331 ± 3 |

Start: CC1(C)OCC[C@](C)(Br)[C@H]1N

| product | reaction energy (kJ/mol) | barrier (kJ/mol) |
|---|---|---|
| Br.CC1=CCOC(C)(C)C1N | 77 ± 3 | 190 ± 3 |
| C=C[C@](C)(Br)[C@@H](N)C(C)(C)O | 63 ± 3 | 309 ± 3 |
| CC(C)=C(N)C(C)(Br)CCO | 70 ± 3 | 373 ± 3 |
| CC(Br)CCOC(C)(C)C=N | 63 ± 3 | 431 ± 3 |
| CC(C)OCCC(C)(Br)C=N | 71 ± 3 | 435 ± 3 |
| CC1(C)OCC[C@@H](Br)[C@]1(C)N | -4 ± 3 | 522 ± 3 |

Start: ClC1CP1.FC1=CC1(F)Cl

| product | reaction energy (kJ/mol) | barrier (kJ/mol) |
|---|---|---|
| F[C@]1(Cl)C[C@@]1(F)P1C[C@H]1Cl | -187 ± 3 | 149 ± 4 |
| F[C@H]1[C@H](P2C[C@H]2Cl)[C@@]1(F)Cl | -187 ± 3 | 274 ± 3 |

Start: C=C1CCC(N)C(Cl)=N1

| product | reaction energy (kJ/mol) | barrier (kJ/mol) |
|---|---|---|
| C=C1CC[C@]2(N)[C@@H](Cl)N12 | 84 ± 3 | 248 ± 3 |
| CC1=NC(Cl)=C(N)CC1 | -25 ± 3 | 256 ± 3 |
| C=C1CCC2NC2=N1.Cl | 242 ± 3 | 262 ± 3 |
| Cl.[C-]#[N+]C(=C)CCC=N | 160 ± 3 | 269 ± 3 |

Start: C#C[C@H](C)[C@H](C)C(C)=C=C=O

| product | reaction energy (kJ/mol) | barrier (kJ/mol) |
|---|---|---|
| C#C[C@H](C)[C@@H]1CC(=O)C=C1C | -165 ± 2 | 405 ± 2 |

Start: CC[N+](C)(C)COC(F)(F)F

| product | reaction energy (kJ/mol) | barrier (kJ/mol) |
|---|---|---|
| C=[N+](C)C.CCOC(F)(F)F | 30 ± 3 | 283 ± 3 |
| C=[N+](C)CC.COC(F)(F)F | 33 ± 3 | 304 ± 3 |
| C=[N+](C)CC.CF.O=C(F)F | 54 ± 3 | 368 ± 3 |
| C.CC/[N+](C)=C/OC(F)(F)F | 28 ± 3 | 402 ± 3 |
| C.C/C=[N+](/C)COC(F)(F)F | 48 ± 3 | 403 ± 4 |
| CC[N+](C)(C)C(F)(F)OCF | 33 ± 3 | 409 ± 3 |